Isomers, calculated energies in kcal/mol (gas phase, electronic energies; best shapes found; ±0.6 kcal/mol)

CCC1(C)C=C(CP)NCO1 < CCC(C)(/C=C1\CP1)OCN < CCC(C)(C#CCP)OCN
0.0, 27.4, 32.0

CC1=C(C)C(=O)C(C)N1 < Cc1[nH]c(C)c(O)c1C < C/C=N/C(C)=C(/C)C=O < C[C@H]1N[C@@H]2C[C@@]1(C)C2=O < CC(=N)/C(C)=C1/OC1C < CC1=C(C)[C@]2(O)[C@@H](C)N12
0.0, 4.9, 25.6, 32.0, 46.6, 61.6

CCB1CNC(S)C1 < CCB1C[NH2+]C([S-])C1 < CC[B-]1=CC(S)[NH2+]C1
0.0, 18.5, 25.5

CC1=CSC(C)(CCl)C1 < C/C(=C/S)C/C(C)=C/Cl < C[C@H]1C[C@](C)(C=S)[C@@H]1Cl
0.0, 20.3, 22.8

C=CC(=O)CSSC < C=C/C(O)=C\SSC < C/C=C([O-])\C=[S+]\SC
0.0, 6.2, 39.4

N=COCC(Cl)C=O < N=C[C@H](O)[C@H](Cl)C=O < N[C@H]1O[C@@H]1[C@H](Cl)C=O
0.0, 0.8, 13.9